Loss of carbon monoxide, calculated (gas phase, no zero-point energy; products apart; closed-shell steps only; machine-learned potential)

barrier, reaction energy in kcal/mol
CC(=C=O)CC(Cl)CS → C[C@@H]1C[C@H](Cl)CS1.[C-]#[O+]: 47.8 ± 0.6, -18.8 ± 0.6
CC(C)(C)C(=O)C=O → CC(C)(C)C=O.[C-]#[O+]: 56.6 ± 0.3, -0.9 ± 0.3
O=CC(=O)c1ccc(Cl)cc1 → O[C]c1ccc(Cl)cc1.[C-]#[O+]: 60.3 ± 0.8, +57.5 ± 0.8
CCCCC(=O)C=O → CCCC[C]O.[C-]#[O+]: 64.4 ± 0.3, +52.9 ± 0.3
O=CC(=O)C(=O)OC(F)(F)F → O=C([C]O)OC(F)(F)F.[C-]#[O+]: 56.6 ± 0.8, +45.2 ± 0.8
CS(=O)(=O)CC(=C=O)B(O)O → CS(=O)(=O)/C=C\B(O)O.[C-]#[O+]: 80.3 ± 0.8, +14.1 ± 0.8
O=CC(=O)[SiH3] → [C-]#[O+].[CH]O[SiH3]: 43.8 ± 0.4, +33.4 ± 0.3
C[Si](C)(C)C(=O)C(=O)[N+](=O)[O-] → C[Si](C)(C)C(=O)ON=O.[C-]#[O+]: 22.2 ± 0.8, -18.5 ± 0.8
CS(=O)CC(O)=C=O → CS(=O)CC=O.[C-]#[O+]: 66.7 ± 0.6, -12.5 ± 0.6
O=C(C(=O)C(F)(F)F)[N+](=O)[O-] → O=C([N+](=O)[O-])C(F)(F)F.[C-]#[O+]: 33.0 ± 0.8, -2.1 ± 0.8
O=CC(=O)C(=O)C1CO1 → O=C=C(O)C1CO1.[C-]#[O+]: 49.2 ± 0.4, +12.6 ± 0.4
O=CC(=O)Oc1ccccc1 → O[C]Oc1ccccc1.[C-]#[O+]: 62.5 ± 0.4, +40.2 ± 0.4
O=C(F)C(=O)C1CC1 → O=C=CCCF.[C-]#[O+]: 97.1 ± 0.6, +12.8 ± 0.6
CS(=O)(=O)C(=O)C(=O)C(N)=O → CS(=O)(=O)C(=O)C(N)=O.[C-]#[O+]: 31.1 ± 0.8, -0.3 ± 0.8
CS(=O)C(=O)C(=O)CCO → CSOC(=O)CCO.[C-]#[O+]: 22.6 ± 0.7, -21.2 ± 0.7
CSC(=O)C=O → CS[C]O.[C-]#[O+]: 59.2 ± 0.4, +43.6 ± 0.4
O=C(O)C(=O)F → O=C(O)F.[C-]#[O+]: 50.4 ± 0.4, -0.4 ± 0.4
COC(=O)C(=O)C=O → [C-]#[O+].[CH]OC(=O)OC: 74.1 ± 0.3, +57.3 ± 0.3
CS(=O)C(=O)C=O → CSOC=O.[C-]#[O+]: 20.0 ± 0.5, -21.4 ± 0.5
CCC(=C=O)C1CCC1 → C/C=C\C1CCC1.[C-]#[O+]: 85.8 ± 0.5, +0.7 ± 0.4
CC(C)(C)C(=O)C=O → CC(C)(C)[C]O.[C-]#[O+]: 62.1 ± 0.3, +51.5 ± 0.3
NC(=O)C(=O)OC(F)(F)F → NC(=O)OC(F)(F)F.[C-]#[O+]: 54.3 ± 0.7, +1.6 ± 0.7
CSC(=O)C(=O)C(=O)O → CSC(=O)C(=O)O.[C-]#[O+]: 53.6 ± 0.6, -5.3 ± 0.6
CSSC(C)(SC=O)C(=O)F → CSSC(C)(F)SC=O.[C-]#[O+]: 79.2 ± 0.8, +15.7 ± 0.8
C=CCC(=O)C=O → C=CC[C]O.[C-]#[O+]: 63.4 ± 0.3, +52.3 ± 0.3